Easiest reactions found, calculated (electronic energies, gas phase; relative to separate molecules; closed-shell steps only; ±4 kJ/mol)

reaction, barrier, reaction energy (kJ/mol)
CC(O)/C=C/P.NC1CCCC1>>C[C@@H](O)[C@H](CP)C1(N)CCCC1  361  -88
CC(O)/C=C/P.NC1CCCC1>>C[C@@H](O)[C@H](CP)[C@H]1CCC[C@H]1N  395  -88